Easiest calculated reactions found for N=C=NCOC(F)(F)F, by partner (electronic energies, gas phase; reactants and products apart; closed-shell steps only; ±0.9 kcal/mol)

vinyl alcohol: CC(O)N(C#N)COC(F)(F)F, barrier 22.6 kcal/mol, ΔE -27.2 kcal/mol
furan: N#CN(COC(F)(F)F)C1C=COC1, barrier 32.6 kcal/mol, ΔE -7.1 kcal/mol
1,3-butadiene: C=CCCC(=N)/N=C/OC(F)(F)F, barrier 32.8 kcal/mol, ΔE -25.0 kcal/mol
water: N=C(O)NCOC(F)(F)F, barrier 37.3 kcal/mol, ΔE -25.7 kcal/mol
phosphine: N=C(P)NCOC(F)(F)F, barrier 51.9 kcal/mol, ΔE -23.2 kcal/mol
trimethylphosphine: C.CP(C)N=C=NCOC(F)(F)F, barrier 71.5 kcal/mol, ΔE -10.3 kcal/mol